Isomers, calculated energies in kcal/mol (gas phase, no zero-point energy; best shapes found; from a machine-learned potential, ±0.6 kcal/mol)

CNC(=C=C=CCBr)NOC < CNC(C#C/C=C/Br)NOC < CONC1/C(=C\C=C\Br)N1C < CON[C@H]1C#CC[C@@H](Br)N1C
0.0, 2.9, 5.9, 30.2

C[C@H]1C=NSN[C@@H]1Cl < CC(/C=N\SN)=C\Cl < C/C(=C/N=S=N)CCl
0.0, 13.2, 23.2

S=C1CNC2CSP12 < C=CNCC(=S)P=S < [S-]C1=PSCC=[NH+]C1 < S[C@]12CN1[C@@H]1CSP12
0.0, 11.9, 22.9, 24.1

O=C1CCC(CS)=N1 < C=C(CS)N1CC1=O < C=C(CS)N1OC1=C
0.0, 48.5, 92.0

COC1(OC)COC(C)=C1C < CO[C@]12CO[C@H](C)[C@@]1(C)CO2 < COC/C(OC)=C(/C)C(C)=O < C=C=C(C)C(CO)(OC)OC
0.0, 1.6, 5.7, 29.3

C=NC1OCNC1=O < NCOC1=NCC1=O < C=NC(=C=O)OCN
0.0, 17.8, 39.2

NC1(O)C=CCO1 < NC(O)/C=C\C=O < N[C@H]1O[C@@H]1/C=C\O < NC1C=CCOO1 < N=C/C=C\COO
0.0, 8.0, 22.5, 61.6, 78.3

CC#CCC(=O)C(C)=S < C=C(S)C(=O)CC#CC < C=C=C1CC(=O)C1(C)S < C=C=C(CC=O)C(=C)S
0.0, 0.6, 6.0, 8.0

CC/N=C1\N=C(C)CN1C < CC/N=C1\[N-]C(C)=C[NH+]1C < CC/N=C1\[N-]C(C)C=[N+]1C
0.0, 28.9, 29.3

CCC1(C)CS[SiH2]1 < CC/C(C)=C/S[SiH3] < CCC(C)([SiH3])C=S < CC[C@]1(C)[SiH2][C@@H]1S
0.0, 9.3, 25.1, 36.5